Computed reactions and their energies (gas phase, electronic energies; products apart; closed-shell steps only; from a machine-learned potential)

product, reaction energy (kcal/mol)

**CC(=O)OCO[SiH2]OC(C)=O**
CC(=O)O[Si@H]1OCO[C@H](C)O1	-25.8 ± 0.8
CC(=O)O[SiH2]OC=O.CC=O	16.7 ± 0.8
C=C=O.CC(=O)OCO[SiH2]O	32.4 ± 0.8
C=C(O)O[SiH2]OCOC(C)=O	25.7 ± 0.8
C=C(O)OCO[SiH2]OC(C)=O	27.1 ± 0.8
**O=C(O)CCC#CO**
O=C=CCCC(=O)O	-30.2 ± 0.3
C=C=C(O)OC(=C)O	29.3 ± 0.3
O=C1CC/C(=C\O)O1	-26.8 ± 0.3
OC#CCC=C(O)O	24.7 ± 0.3
OC1=C=CCC(O)O1	24.0 ± 0.3
OC1=CCC=C(O)O1	-13.2 ± 0.3
O=C=C1CCC(O)O1	-0.5 ± 0.3
**CCCO[SiH2]c1ccc(Cl)cc1**
C=CC.O[SiH2]c1ccc(Cl)cc1	13.7 ± 0.8
CCCO[SiH2]C1=CCC(Cl)=C=C1	74.5 ± 0.9
**FC1(Cl)C=CCNO1**
ClC1=CC=CNO1.F	17.8 ± 0.6
N/C=C\C(Cl)C(=O)F	-45.9 ± 0.6
N=C/C=C\C(O)(F)Cl	-29.6 ± 0.6
O=NCC/C=C(/F)Cl	21.9 ± 0.6